Easiest reactions found, calculated (gas phase, electronic energies; relative to separate molecules; machine-learned potential, ±3 kJ/mol)

C=N[C@](CN)(CCl)[C@@H](C)CO

| product | reaction energy (kJ/mol) | barrier (kJ/mol) | kind |
|---|---|---|---|
| C[C@@H](CO)[C@]1(CCl)CNCN1 | -31 | 226 |  |
| C[C@H]1COCN[C@]1(CN)CCl | -34 | 233 |  |


C=COC#CC.C[SiH2]C=C=N

| product | reaction energy (kJ/mol) | barrier (kJ/mol) | kind |
|---|---|---|---|
| C=C=C(OC=C)C(=N)C[SiH2]C | -153 | 143 | addition |
| C=CO/C=C(\C)C(=N)/C=[SiH]\C | -150 | 178 | addition |
| CC#COC(C)C(=N)/C=[SiH]\C | -61 | 194 | addition |
| C=CC([SiH2]C)C(=N)C(C)=C=O | -286 | 215 |  |